Calculated reactions, lowest barriers found (gas phase, no zero-point energy; relative to separate molecules; ±0.6 kcal/mol)

reaction, barrier, reaction energy (kcal/mol)
C#CC#N.C=CC=C >> N#CC1=CCC=CC1  19.9  -64.2
C#CC#N.C=CC=C >> C=CC1C=C=C=NC1  41.4  28.1
C=CC=C.N#CCCO >> OCCC1=NCC=CC1  27.8  -24.8
C=CC=C.N#CCCO >> C=CC(C)N=C=CCO  43.3  9.1
C=CC=C.N#CCCO >> C=C=CCC(=N)CCO  48.7  5.2
C=CC=C.N#CCCO >> C=CCCOCCC#N  58.7  -11.5
C=CC=C.N#Cc1ccc(C#N)cc1 >> N#Cc1ccc(C2=NCC=CC2)cc1  28.8  -25.7
C=CC=C.N#Cc1ccc(C#N)cc1 >> C=CC(=C)C1C=C(C#N)CC=C1C#N  64.1  7.4